Calculated reactions, lowest barriers found (gas phase, electronic energies; relative to separate molecules; closed-shell steps only; from a machine-learned potential, ±0.04 eV)

From F/C=C1\OC1=S.S=C(S)C1CC1

| product | barrier (eV) | reaction energy (eV) | kind |
|---|---|---|---|
| FCC1(SC(=S)C2CC2)OC1=S | 1.14 | -1.49 | addition |
| F[C@H](SC(S)=C1CC1)[C@@H]1OC1=S | 1.61 | -0.80 | addition |

From CNCC#CCCNO

| product | barrier (eV) | reaction energy (eV) | kind |
|---|---|---|---|
| CNC/C=C1\CCNO1 | 2.56 | -1.03 |  |